Isomers by computed energy, kcal/mol (electronic energies, gas phase; best shapes found; from a machine-learned potential, ±0.6 kcal/mol)

| isomer | energy |
|---|---|
| CC1(F)CCCOC1=O | 0 |
| COC(=O)C1(F)CCC1 | 20 |
| COC1=C(F)CCCO1 | 37 |

---

| isomer | energy |
|---|---|
| CC1(C)SPCC1=O | 0 |
| CC1(C)CC2OP2S1 | 2 |
| CC1(C)SP=CC1O | 10 |
| CC1(C)SPC1C=O | 22 |
| CC1(C)SP[C@@H]2O[C@@H]21 | 31 |
| C=C(C)[C@H]1O[C@H]1PS | 47 |

---

| isomer | energy |
|---|---|
| C=CC(N)(C=O)CC | 0 |
| C=C[C@@]1(CC)N[C@@H]1O | 16 |
| C=C[C@@]1(CC)N[C@H]1O | 17 |
| C=[C-]C([NH3+])(C=O)CC | 63 |

---

| isomer | energy |
|---|---|
| CC(=C=S)CF | 0 |
| C=C1CC1(F)S | 22 |
| FCC1=C(S)C1 | 31 |

---

| isomer | energy |
|---|---|
| N=CCC(=O)CO | 0 |
| C=C(O)COC=N | 8 |
| C=C(CO)OC=N | 11 |

---

| isomer | energy |
|---|---|
| CC1=CCCC1(C)C | 0 |
| C=C(C)/C(C)=C\CC | 18 |
| C=CCC(C)=C(C)C | 21 |
| CC(C)=C(C)C1CC1 | 27 |